Calculated reactions, lowest barriers found (gas phase, no zero-point energy; reactants and products apart; from a machine-learned potential)

reactant: C=CC(=C)C.OCc1ccco1
product: C=C(C)[C@@H]1C[C@@H]2C=C[C@@]1(CO)O2
barrier: 24.5 ± 0.5 kcal/mol
reaction energy: -10.4 ± 0.5 kcal/mol

---

reactant: C=CC(=C)C.FCc1ccco1
product: C=C(C)[C@@H]1C[C@H]2C=C[C@]1(CF)O2
barrier: 24.1 ± 0.8 kcal/mol
reaction energy: -9.7 ± 0.8 kcal/mol

reactant: C=CC(=C)C.FCc1ccco1
product: C=C(C)[C@@H](C)[C@H]1C=CO/C1=C/F
barrier: 43.0 ± 0.8 kcal/mol
reaction energy: -1.9 ± 0.9 kcal/mol

reactant: C=CC(=C)C.FCc1ccco1
product: C/C=C(\C)Cc1coc(CF)c1
barrier: 76.8 ± 0.8 kcal/mol
reaction energy: -21.5 ± 0.8 kcal/mol

---

reactant: C=CC(=C)C.CC#Cc1ccco1
product: CC1=CCC(C)=C(c2ccco2)C1
barrier: 26.2 ± 0.5 kcal/mol
reaction energy: -58.1 ± 0.5 kcal/mol

reactant: C=CC(=C)C.CC#Cc1ccco1
product: CC#CC1=C[C@@H]2CC=C(C)C[C@@H]2O1
barrier: 28.2 ± 0.6 kcal/mol
reaction energy: -25.0 ± 0.5 kcal/mol

reactant: C=CC(=C)C.CC#Cc1ccco1
product: CC#Cc1cc(C/C(C)=C\C)co1
barrier: 45.9 ± 2.1 kcal/mol
reaction energy: -22.9 ± 0.5 kcal/mol

---

reactant: C=CC(=C)C.CP(C)c1ccco1
product: C=C(C)[C@@H]1C[C@@H]2C=C[C@@]1(P(C)C)O2
barrier: 23.2 ± 0.9 kcal/mol
reaction energy: -7.1 ± 0.9 kcal/mol

reactant: C=CC(=C)C.CP(C)c1ccco1
product: CC1=CC[C@@H]2OC(P(C)C)=C[C@@H]2C1
barrier: 29.1 ± 0.9 kcal/mol
reaction energy: -25.4 ± 0.9 kcal/mol

---

reactant: C=CC(=C)C.NC(=O)c1ccco1
product: C=C(C)[C@@H]1C[C@]2(C(N)=O)C=C[C@H]1O2
barrier: 24.7 ± 0.9 kcal/mol
reaction energy: -8.9 ± 0.9 kcal/mol

reactant: C=CC(=C)C.NC(=O)c1ccco1
product: CC1=CC[C@@H]2C=CO[C@]2(C(N)=O)C1
barrier: 31.0 ± 0.9 kcal/mol
reaction energy: -26.9 ± 0.9 kcal/mol

---

reactant: CS.c1coc(-c2cccs2)c1
product: CSC1C=CS/C1=C1/CC=CO1
barrier: 40.3 ± 0.8 kcal/mol
reaction energy: 10.9 ± 0.8 kcal/mol

reactant: CS.c1coc(-c2cccs2)c1
product: CSC1(c2ccco2)C=CCS1
barrier: 41.1 ± 0.8 kcal/mol
reaction energy: 2.0 ± 0.8 kcal/mol

reactant: CS.c1coc(-c2cccs2)c1
product: CSC1C=C(c2ccco2)SC1
barrier: 44.7 ± 2.2 kcal/mol
reaction energy: -3.5 ± 0.8 kcal/mol

reactant: CS.c1coc(-c2cccs2)c1
product: CSC1C=C(c2cccs2)OC1
barrier: 45.8 ± 2.2 kcal/mol
reaction energy: -5.1 ± 0.8 kcal/mol

reactant: CS.c1coc(-c2cccs2)c1
product: CSC1(c2ccco2)CC=CS1
barrier: 49.0 ± 2.2 kcal/mol
reaction energy: 1.0 ± 0.8 kcal/mol

reactant: CS.c1coc(-c2cccs2)c1
product: CS[C@@H]1C=CS[C@H]1c1ccco1
barrier: 51.4 ± 0.9 kcal/mol
reaction energy: -0.2 ± 0.8 kcal/mol

---

reactant: CS.c1coc(-c2ccncc2)c1
product: CSC1C=C(c2ccncc2)OC1
barrier: 44.4 ± 1.0 kcal/mol
reaction energy: -5.9 ± 0.9 kcal/mol

reactant: CS.c1coc(-c2ccncc2)c1
product: CSC1(c2ccncc2)CC=CO1
barrier: 52.7 ± 2.2 kcal/mol
reaction energy: -3.0 ± 0.9 kcal/mol

reactant: CS.c1coc(-c2ccncc2)c1
product: CSC1(c2ccco2)C=CN=CC1
barrier: 54.9 ± 2.2 kcal/mol
reaction energy: 14.0 ± 0.9 kcal/mol

reactant: CS.c1coc(-c2ccncc2)c1
product: CSC1CN=CC=C1c1ccco1
barrier: 61.3 ± 2.2 kcal/mol
reaction energy: 7.9 ± 0.9 kcal/mol

reactant: CS.c1coc(-c2ccncc2)c1
product: SCC1C=NCC=C1c1ccco1
barrier: 68.9 ± 0.9 kcal/mol
reaction energy: 9.5 ± 0.9 kcal/mol

---

reactant: CS.O=C(O)Cc1ccco1
product: CS[C@@H]1C=C[C@@H](CC(=O)O)O1
barrier: 39.3 ± 0.8 kcal/mol
reaction energy: -5.6 ± 0.8 kcal/mol

reactant: CS.O=C(O)Cc1ccco1
product: CSC1(CC(=O)O)CC=CO1
barrier: 47.9 ± 0.8 kcal/mol
reaction energy: -6.8 ± 0.8 kcal/mol

reactant: CS.O=C(O)Cc1ccco1
product: CS[C@@H]1C=CO[C@H]1CC(=O)O
barrier: 50.1 ± 2.1 kcal/mol
reaction energy: -6.8 ± 0.8 kcal/mol

reactant: CS.O=C(O)Cc1ccco1
product: CSC1CC=C(CC(=O)O)O1
barrier: 53.0 ± 0.8 kcal/mol
reaction energy: -8.1 ± 0.8 kcal/mol

---

reactant: CP(C)c1ccco1.CS
product: CSC1(P(C)C)C=CCO1
barrier: 37.4 ± 0.8 kcal/mol
reaction energy: -1.6 ± 0.7 kcal/mol

reactant: CP(C)c1ccco1.CS
product: CS[C@@H]1C=CO[C@H]1P(C)C
barrier: 48.3 ± 2.1 kcal/mol
reaction energy: -3.8 ± 0.7 kcal/mol

reactant: CP(C)c1ccco1.CS
product: CSC1(P(C)C)CC=CO1
barrier: 51.0 ± 0.7 kcal/mol
reaction energy: -3.7 ± 0.7 kcal/mol

reactant: CP(C)c1ccco1.CS
product: CSC1CC=C(P(C)C)O1
barrier: 51.6 ± 0.7 kcal/mol
reaction energy: -4.1 ± 0.7 kcal/mol

---

reactant: COC(=O)c1ccco1.CS
product: CO.CSC(=O)c1ccco1
barrier: 46.1 ± 0.8 kcal/mol
reaction energy: 4.4 ± 0.8 kcal/mol

reactant: COC(=O)c1ccco1.CS
product: COC(=O)C1(SC)CC=CO1
barrier: 51.3 ± 0.8 kcal/mol
reaction energy: -2.9 ± 0.8 kcal/mol

reactant: COC(=O)c1ccco1.CS
product: CO.O=C(CS)c1ccco1
barrier: 79.4 ± 0.8 kcal/mol
reaction energy: 11.2 ± 0.8 kcal/mol

---

reactant: CS.Oc1ccco1
product: CSC1(O)C=CCO1
barrier: 32.5 ± 0.6 kcal/mol
reaction energy: -9.5 ± 0.6 kcal/mol

reactant: CS.Oc1ccco1
product: CSC1C=C(O)OC1
barrier: 41.5 ± 0.7 kcal/mol
reaction energy: -10.6 ± 0.6 kcal/mol

reactant: CS.Oc1ccco1
product: CS.O=C1CC=CO1
barrier: 43.6 ± 0.7 kcal/mol
reaction energy: -10.2 ± 0.6 kcal/mol

reactant: CS.Oc1ccco1
product: OC1(CS)C=CCO1
barrier: 56.8 ± 0.6 kcal/mol
reaction energy: -11.0 ± 0.6 kcal/mol

reactant: CS.Oc1ccco1
product: O[C@@H]1C=C[C@@H](CS)O1
barrier: 64.6 ± 0.6 kcal/mol
reaction energy: -10.1 ± 0.6 kcal/mol

---

reactant: CS.FC(F)c1ccco1
product: CSC1(C(F)F)C=CCO1
barrier: 37.7 ± 0.7 kcal/mol
reaction energy: -4.8 ± 0.7 kcal/mol

reactant: CS.FC(F)c1ccco1
product: CS[C@@H]1C=C[C@@H](C(F)F)O1
barrier: 38.3 ± 0.7 kcal/mol
reaction energy: -7.2 ± 0.7 kcal/mol

reactant: CS.FC(F)c1ccco1
product: CS[C@@H]1C=CO[C@H]1C(F)F
barrier: 46.2 ± 0.8 kcal/mol
reaction energy: -8.1 ± 0.7 kcal/mol

reactant: CS.FC(F)c1ccco1
product: CSC1C=C(C(F)F)OC1
barrier: 46.6 ± 0.8 kcal/mol
reaction energy: -6.3 ± 0.7 kcal/mol

reactant: CS.FC(F)c1ccco1
product: CSC1CC=C(C(F)F)O1
barrier: 50.6 ± 0.7 kcal/mol
reaction energy: -7.4 ± 0.7 kcal/mol

reactant: CS.FC(F)c1ccco1
product: CSC1(C(F)F)CC=CO1
barrier: 51.3 ± 0.7 kcal/mol
reaction energy: -7.8 ± 0.7 kcal/mol

reactant: CS.FC(F)c1ccco1
product: FC(F)C1(CS)C=CCO1
barrier: 63.0 ± 0.7 kcal/mol
reaction energy: -8.2 ± 0.7 kcal/mol